Calculated relative energies of isomers, eV (gas phase, no zero-point energy; best shapes found; machine-learned potential, ±0.03 eV)

C=CC([O-])(C=C)c1ccc(OC)cc1  0.00
C=CC(O)(C=C)c1[c-]cc(OC)cc1  0.73
[CH-]=CC(O)(C=C)c1ccc(OC)cc1  0.93
C=[C-]C(O)(C=C)c1ccc(OC)cc1  1.07
C=CC1(c2ccc(OC)cc2)[CH-]CO1  1.81

C/C(=C/Cl)C(=C=O)/C=N\O  0.00
CC(=C/Cl)/C(C=O)=C/N=O  0.84
CC1=C(C=O)[C@H](N=O)[C@@H]1Cl  1.08

O=C1CC(=O)N(C(F)F)C(=O)N1  0.00
O=c1cc(O)n(C(F)F)c(=O)[nH]1  0.34
O=c1cc(O)[nH]c(=O)n1C(F)F  0.35
O=C1CC(O)=NC(=O)N1C(F)F  0.57
O=C1CC(=O)N(C(F)F)C(O)=N1  0.76
CC(=O)N(C(=O)N=C=O)C(F)F  0.81
O=C=CC(=O)NC(=O)NC(F)F  1.22
NC(=O)N(C(=O)C=C=O)C(F)F  1.39
N=C(O)N(C(=O)C=C=O)C(F)F  1.93

C#CCC(O)CN=[N+]=[N-]  0.00
C#CCC(O)/C=N/N=N  0.50
C#CCC1CN=[N+]([NH-])O1  1.77

COP(=O)(CC(O)C[N+](=O)[O-])OC  0.00
COP(=O)(CC(O)CON=O)OC  0.11
COP(=O)(CC(O)/C=[N+](/[O-])O)OC  0.60

COC(=O)CC(O)CP(C)(C)=O  0.00
COC(=O)CC1CP(C)(C)(O)O1  1.05
CO[C@]1(O)C[C@H](CP(C)(C)=O)O1  1.25

COCCC(=O)/C=C(/S)C=O  0.00
COCCC(=O)CC(=S)C=O  0.01
COCCC(=O)/C=C1/SC1O  0.53
COCCC(=O)/C=[C-]\[S+]=C/O  2.24

C=C=C1PCSC1S  0.00
C=C=C(C=S)PCS  0.61
C#C/C(=C\S)PCS  0.67
C=C1/C(=C/S)P1CS  0.74

O=C(CC(O)CF)OO  0.00
OO[C@]1(O)C[C@@H](CF)O1  0.97
OO/C(O)=C\C(O)CF  1.26

O=Cn1c(O)cc(=O)[nH]c1=O  0.00
O=CN1C(=O)CC(=O)NC1=O  0.07
O=Cn1c(=O)cc(O)[nH]c1=O  0.45
O=CN1C(=O)CC(O)=NC1=O  0.66
O=C=NC(=O)CC(=O)NC=O  0.76
CC(=O)N(C=O)C(=O)N=C=O  0.80
O=CN1C(=O)CC(=O)N=C1O  0.82
O=C=CC(=O)NC(=O)NC=O  1.08
O=C=NC(=O)CC(=O)/N=C/O  1.13